Substitution at carbon, calculated (electronic energies, gas phase; relative to the pair in contact; products in contact; closed-shell steps only; machine-learned potential, ±0.8 kcal/mol)

(reaction energy, barrier; kcal/mol)
- CCCOS(C)(=O)=O.C[O-] → CCCOC.CS(=O)(=O)[O-]: -56.5, 2.9
- COS(C)(=O)=O.O=N[O-] → CON=O.COS(=O)[O-]: 9.9, 35.5
- CS(=O)(=O)OCC1CC1.[N-]=[N+]=[N-] → CS(=O)(=O)[O-].[N-]=[N+]=NCC1CC1: -18.0, 23.5
- CS(=O)(=O)OCOC(F)(F)F.[Br-] → CS(=O)(=O)OCBr.[O-]C(F)(F)F: -0.4, 19.9
- CS(=O)(=O)OCBr.O=N[O-] → CS(=O)(=O)[O-].O=NOCBr: -24.4, 18.1
- COS(C)(=O)=O.[C-]#N → CC#N.COS(=O)[O-]: -27.7, 24.2
- CS(=O)(=O)OCCN.O=N[O-] → CON=O.NCCOS(=O)[O-]: 10.3, 34.1
- CS(=O)(=O)OCC1CC1.[N-]=[N+]=[N-] → CN=[N+]=[N-].O=S([O-])OCC1CC1: 6.6, 36.8
- CS(=O)(=O)OCCCl.O=P([O-])(O)O → CS(=O)(=O)OCCOP(=O)(O)O.[Cl-]: 0.7, 23.9
- CS(=O)(=O)OCc1cccs1.C[O-] → COCc1cccs1.CS(=O)(=O)[O-]: -44.5, 18.6
- COS(C)(=O)=O.[N-]=[N+]=[N-] → CN=[N+]=[N-].COS(=O)[O-]: 0.1, 28.4
- CS(=O)(=O)OCc1ccco1.[C-]#N → CS(=O)(=O)OCC#N.[c-]1ccco1: 32.5, 65.0